Calculated relative energies of isomers, kcal/mol (gas phase, electronic energies; best shapes found; ±0.7 kcal/mol)

isomer,energy
CC(/C=C/N)=C\C#CC#N,0
CC(/C=C/C#CC#N)=C\N,1
C[C@@H]1[C@H](C#CC#N)[C@H]1C=N,13
CC1=C(C#CC#N)CC1N,14
C[C@@]12[C@H]([C@H]1N)[C@H]2C#CC#N,35

isomer,energy
CSCC(C)(F)Br,0
CS[C@@H](Br)[C@H](C)F,2
CSCC(F)CBr,3

isomer,energy
C=C1CCN([SiH2]N)CC1,0
CC12CCN(CC1)[SiH2]N2,1
C1CN2CCC1CN[SiH2]2,1
CCN1CCC(C)=N[SiH2]1,6
CC(=N)CCN1CC[SiH2]1,32
CC1(N=[SiH2])CCNCC1,50

isomer,energy
N=CC(Cl)(CCO)N=C=O,0
N=C1N=CC(Cl)(CCO)O1,1
N=C[C@@]1(Cl)C[C@@H](O)C(=N)O1,1
N#COC(Cl)(C=N)CCO,28

isomer,energy
CC/C(C(C)=S)=C(/C)N,0
CC(=S)CC/C=C(/C)N,3
CC(=N)[C@@H]1CC[C@]1(C)S,7
C/C(N)=C1/CCC1(C)S,10
CC1=C(C(C)(N)S)CC1,15

isomer,energy
C=C1COC(=S)O1,0
C=C=CSC(=O)O,4
C#CCOC(=O)S,17
C#CCOC(O)=S,23

isomer,energy
CCC1=C(C)C(C)C(=N)O1,0
C/C=C1/OC(=N)[C@@H](C)[C@H]1C,2
C/C=C1/OC(N)=C(C)C1C,12
CCC(=O)C(C)C(C)=C=N,21
CC/C(O)=C(/C)C(C)=C=N,31
CCC(=O)[C@@H](C)[C@]1(C)C=N1,37
CCC(=O)[C@@H](C)[C@@]1(C)C=N1,37

isomer,energy
C=C(B(C)P)C(F)NO,0
CB(P)[C@@]1(C)[C@H](F)N1O,14
C/[B-](P)=C(\C)C(F)[NH+]=O,25
C/[B-](P)=C(/C)C(F)[NH+]=O,26

isomer,energy
CC1(N)COC(CO)=CN1,0
CC(=N)COC(C=N)CO,18
C=C(N)COC(C=N)CO,20
CC(N)(CO)NC=C=CO,27
CC1([NH3+])COC(CO)=C[N-]1,46
CC1([NH3+])[CH-]OC(CO)=CN1,74

isomer,energy
O=C1CC=CC(Cl)C1,0
OC1=CC=CC(Cl)C1,6
OC1=CC(Cl)C=CC1,6
O[C@@]12CC(Cl)=C[C@@H]1C2,24
C=C(Cl)/C=C\CC=O,27